Computed reactions and their energies (gas phase, electronic energies; products apart; machine-learned potential, ±1.8 kJ/mol)

Reactions of BCc1ccccc1

| product | reaction energy (kJ/mol) |
|---|---|
| BC1C=CC=CC1=C | 121 |
| B1CC12C=CC=CC2 | 194 |
| BC1C=CC(=C)C=C1 | 116 |
| BCC1=C=CC=CC1 | 316 |

Reactions of CC(=O)CBS

| product | reaction energy (kJ/mol) |
|---|---|
| C=C(C)OBS | -59 |
| CC1(S)CBO1 | 21 |
| C[BH-](S)CC#[O+] | 112 |
| C/C(O)=C/BS | 6 |
| O=C1CB(S)C1.[H][H] | 216 |
| C=C(O)CBS | 45 |